Isomers by computed energy, eV (gas phase, no zero-point energy; best shapes found; machine-learned potential, ±0.03 eV)

C=C(C)/C(C)=N/CC  0.00
C/C=C/C(C)=N/CC  0.01
C=C/C=C(/C)NCC  0.17
CC/N=C(\C)C1CC1  0.40
CCNC(C)=C1CC1  1.00

---

NC1=CC[C@H](Br)[C@@]2(O)C[C@@H]12  0.00
N/C=C1\CC(Br)C2(CC2)O1  0.78
CCC(=O)C(Br)CC#CN  0.93
N=C=CCC(Br)C1(O)CC1  1.23
N[C][C@H]1C[C@H](Br)[C@@]2(O)C[C@@H]12  1.69
NC#CCC(Br)C1(O)CC1  1.71

---

CCOC1(CC)CCSCS1  0.00
C/C=C(\CCSCS)OCC  0.71
[CH2-][S+]1SCCC1(CC)OCC  1.70